Calculated reactions, lowest barriers found (gas phase, no zero-point energy; reactants and products apart; closed-shell steps only; from a machine-learned potential)

product, barrier, reaction energy (kJ/mol)

# C=C(F)[C@@]1(C)NN[C@H]1C
C=C(F)C(C)=N.CC=N	208 ± 9	-66 ± 3  (retro-[2+2] cycloaddition)
C=CNN/C(C)=C(/C)F	221 ± 3	-15 ± 3
C=C(F)C1(C)N=[NH+][C-]1C.[H][H]	307 ± 3	220 ± 3  (loss of hydrogen)

* * *

# CCNC(C)NCN
C=N.CCNC(C)N	236 ± 2	72 ± 2
C/C=N\CN.CCN	248 ± 2	65 ± 2
C/C=N\CC.NCN	275 ± 2	62 ± 2
C=CNCN.CCN	312 ± 2	72 ± 2
C.CC/N=C/NCN	357 ± 2	8 ± 2  (loss of methane)
C.CCN/C=N/CN	357 ± 2	21 ± 2  (loss of methane)

* * *

# CC(C)OC=C=O
C=CC.O=CC=O	204 ± 1	21 ± 1  (loss of propene)
CC1CC(=O)CO1	245 ± 1	-129 ± 1

* * *

# C/C(=C(\O)CS)C(C)C
CC(C)[C@@H](C)[C@@]1(O)CS1	202 ± 3	2 ± 3
CC(C)C(C)C(=O)CS	278 ± 3	-40 ± 3  ([1,3] hydrogen shift)
CC(=C=CS)C(C)C.O	323 ± 3	112 ± 3  (loss of water)
CC(=C=O)C(C)C.CS	406 ± 3	79 ± 3  (loss of methanethiol)

* * *

# C=C(O)C(O)Br.OC#CCP
C[C@@](O)(C(=C=O)CP)[C@H](O)Br	38 ± 3	-220 ± 3  (addition)
CC(=O)C(O)Br.O=C=CCP	60 ± 3	-180 ± 3
C[C@@](O)(C(=C=O)CP)[C@@H](O)Br	74 ± 3	-223 ± 3  (addition)
OC(=C=CP)C[C@@H](O)[C@@H](O)Br	104 ± 3	-148 ± 3  (addition)

* * *

# C=C(O)CONCC
C=C(O)CO.CC=N	244 ± 2	-94 ± 2
CCNOCC(C)=O	248 ± 2	-41 ± 2  ([1,3] hydrogen shift)
C#CCONCC.O	348 ± 2	137 ± 2  (loss of water)

* * *

# C#CC1CCCC(C)=C1F
C=C1[C@@H]2CCC=C(C)[C@]12F	222 ± 3	26 ± 3
C=C1CCC[C@@H]2C(=C)[C@]12F	237 ± 3	42 ± 3
CC1=C(F)C2C=C2CCC1	344 ± 9	81 ± 3
C#CC1=C=C(C)CCC1.F	359 ± 3	206 ± 3  (loss of hydrogen fluoride)
C#C.C=C1CCCC=C1F	360 ± 3	104 ± 3  (loss of acetylene)

* * *

# C=C1CC(=N)C1.C=CC(=O)SO
N=C1CC2(CCC=C(SO)O2)C1	107 ± 4	-104 ± 4  ([4+2] cycloaddition)
CC(CC1=CC(=N)C1)C(=O)SO	120 ± 4	-120 ± 4  (addition)
N=C1CC2(CC=C(SO)OC2)C1	128 ± 4	-91 ± 4  ([4+2] cycloaddition)

* * *

# C[C@@H]1C[C@@]1(C)OC=O
C=C(C)C(C)OC=O	216 ± 1	-33 ± 1
C/C=C(\C)COC=O	227 ± 1	-27 ± 1
C=C1CC1C.O=CO	239 ± 1	114 ± 1  (loss of formic acid)
CC1=CC1C.O=CO	256 ± 1	161 ± 1  (loss of formic acid)
CC1=C(C)C1.O=CO	258 ± 1	149 ± 1  (loss of formic acid)
CC(=O)CC(C)C=O	258 ± 2	-51 ± 1
CC(=O)C(C)CC=O	259 ± 2	-52 ± 1

* * *

# C=C=CC(O)CCO
C#CC.O=CCCO	186 ± 1	50 ± 1
C=C1CC(O)CCO1	225 ± 1	-114 ± 2
C=C=CC(O)C=C.O	292 ± 1	59 ± 1  (loss of water)
C=C=C=CCCO.O	298 ± 2	82 ± 1  (loss of water)
C=C[C@@H]1OCC[C@H]1O	324 ± 2	-78 ± 1
C=C=C.O=CCCO	364 ± 1	56 ± 1
C=C=CC=O.CCO	388 ± 2	46 ± 1  (loss of ethanol)
C=C=CC(C)O.C=O	397 ± 1	79 ± 1  (loss of formaldehyde)

* * *

# COC1(N=C=N)CC=C(C)C1
C=O.CC1=CC/C(=N/C=N)C1	212 ± 3	70 ± 3  (loss of formaldehyde)
CO[C@@]12C[C@@H](C)[C@@H](C1)N2C#N	263 ± 3	45 ± 3
C[C@@]12CC[C@@](N=C=N)(C1)OC2	293 ± 9	-55 ± 3
CO[C@@]12C=C(C)[C@@H](C1)C(=N)N2	294 ± 3	-11 ± 3
CO[C@@]12C=C[C@@](C)(C1)C(=N)N2	300 ± 3	-8 ± 3

* * *

# C#CC(=N)Br.O=C1SSOC=C2CN12
[NH-]C(Br)=C=CC1OSSC(=O)[N+]2=C1C2	107 ± 4	100 ± 9  (addition)
O=C1SSO[C@@H]2C=C=C(Br)N[C@@]23CN13	127 ± 4	-120 ± 4  ([4+2] cycloaddition)
BrC1=C=COC2(N1)SSOC=C1CN12	201 ± 4	48 ± 4  ([4+2] cycloaddition)